Isomers, calculated energies in kcal/mol (electronic energies, gas phase; best shapes found; machine-learned potential)

C=CC(O)C(C)=C=NO  0.0
CC1=C=NOCCC1O  3.8 ± 0.6
CC(=C=NO)[C@H]1O[C@@H]1C  6.5 ± 0.6

---

CC1=C(CF)OC(C)(Cl)C1=N  0.0
C/C(C#N)=C(\CF)OC(C)Cl  9.6 ± 0.8
C=C(Cl)C(=N)C(C)C(=O)CF  11.9 ± 0.8
C/C=C(\CF)OC(C)(Cl)C#N  18.4 ± 0.8
CC(=C=CF)C(=N)C(C)(O)Cl  30.9 ± 0.8

---

CC(=O)NO  0.0
CC(O)N=O  25.6 ± 0.3
CC1ON1O  54.0 ± 0.3
C=CN(O)O  56.4 ± 0.4

---

N[C@H]1OCO[C@H]1O  0.0
NC(C=O)OCO  7.4 ± 0.5
N=CC(O)OCO  10.7 ± 0.5

---

CC1C(=O)CN(C)CCP1C  0.0
C=CP(C)C(C)C(=O)CNC  15.3 ± 0.8
C=CP(C)[C@H](C)[C@@]1(O)CN1C  36.2 ± 0.8
C/C=C(/CNC)OC/C=P\C  42.9 ± 0.8

---

N[SiH](N)NC=O  0.0
C=NO[SiH](N)N  43.4 ± 0.4
N[SiH](N)N1CO1  76.6 ± 0.4